Easiest reactions found, calculated (gas phase, no zero-point energy; relative to separate molecules; products apart, ions in contact; closed-shell steps only)

# CCCC(C)(C)NP
- C.CCC/C(C)=N/P: reaction energy 57 ± 2 kJ/mol; Ea = 411 ± 2 kJ/mol
- CC(C)=NP.CCC: reaction energy 81 ± 2 kJ/mol; Ea = 413 ± 2 kJ/mol
- C.CCC/C(C)=N\P: reaction energy 59 ± 2 kJ/mol; Ea = 428 ± 2 kJ/mol
- C=C(C)NP.CCC: reaction energy 84 ± 2 kJ/mol; Ea = 453 ± 9 kJ/mol

* * *

# CC1N=C(C#N)ON1
- C/C(N)=N/C(=O)C#N: reaction energy -216 ± 2 kJ/mol; Ea = 193 ± 2 kJ/mol

* * *

# CCO.CSC(=O)CCCl
- CCOC(O)(CCCl)SC: reaction energy -8 ± 3 kJ/mol; Ea = 160 ± 3 kJ/mol
- CCOC(=O)CCCl.CS: reaction energy -24 ± 3 kJ/mol; Ea = 171 ± 3 kJ/mol
- CS.O=C(CCO)CCCl: reaction energy 22 ± 3 kJ/mol; Ea = 308 ± 3 kJ/mol
- CCCl.CCOC(=O)SC: reaction energy -37 ± 3 kJ/mol; Ea = 320 ± 3 kJ/mol
- CCCl.CSC(=O)CCO: reaction energy -12 ± 3 kJ/mol; Ea = 395 ± 3 kJ/mol

* * *

# C=C1CC2=C1C(=O)CO2
- C=C=C1C(=C)OCC1=O: reaction energy -23 ± 2 kJ/mol; Ea = 161 ± 2 kJ/mol
- C=C1CC(=O)/C1=C1\CO1: reaction energy 69 ± 2 kJ/mol; Ea = 164 ± 2 kJ/mol
- CC1=CC2=C1C(=O)CO2: reaction energy 108 ± 2 kJ/mol; Ea = 348 ± 2 kJ/mol

* * *

# CC(C)(CN)P1CC1
- C/C=P/C(C)(C)CN: reaction energy 7 ± 2 kJ/mol; Ea = 270 ± 2 kJ/mol
- C=N.CC(C)P1CC1: reaction energy 87 ± 2 kJ/mol; Ea = 425 ± 3 kJ/mol

* * *

# CSC(=O)CCO.NO
- CS.O=C(CCO)NO: reaction energy -13 ± 3 kJ/mol; Ea = 126 ± 3 kJ/mol
- CSC(O)(CCO)ON: reaction energy -3 ± 3 kJ/mol; Ea = 166 ± 3 kJ/mol
- CSC(=O)CCON.O: reaction energy -11 ± 3 kJ/mol; Ea = 314 ± 9 kJ/mol
- CCO.CSC(=O)NO: reaction energy -9 ± 3 kJ/mol; Ea = 319 ± 3 kJ/mol

* * *

# C/C=C(\OC)[B-]1(C(C)=O)[NH2+]O1
- C/C=C(\OC)B(N)OC(C)=O: reaction energy -371 ± 3 kJ/mol; Ea = 171 ± 9 kJ/mol
- C=C(O)[B-]1(/C(=C/C)OC)[NH2+]O1: reaction energy 26 ± 3 kJ/mol; Ea = 270 ± 3 kJ/mol
- C=CC1(OC)[B-]2([NH2+]O2)C1(C)O: reaction energy 165 ± 3 kJ/mol; Ea = 285 ± 3 kJ/mol

* * *

# CCO.CSC(=O)Cc1ccc(F)cc1
- CCOC(=O)Cc1ccc(F)cc1.CS: reaction energy -22 ± 4 kJ/mol; Ea = 181 ± 4 kJ/mol
- CSC(=O)C[C@H]1C=C[C@](F)([C@@H](C)O)C=C1: reaction energy 19 ± 4 kJ/mol; Ea = 315 ± 5 kJ/mol

* * *

# CC1(C)OC(=N)S1
- CC(C)=S.N=C=O: reaction energy -1 ± 2 kJ/mol; Ea = 153 ± 2 kJ/mol
- CC(C)=O.N=C=S: reaction energy 4 ± 2 kJ/mol; Ea = 159 ± 2 kJ/mol

* * *

# FCCC#CS.N=C1C[C@@H]2C[C@H]12
- FCCC#C[S-].[NH2+]=C1C[C@@H]2C[C@H]12: reaction energy -17 ± 4 kJ/mol; Ea = -9 ± 4 kJ/mol

* * *

# O=C1CN=C1F.O=C1NOC2=C1C2
- C=C1ONC(=O)C12C(=O)CN=C2F: reaction energy -466 ± 4 kJ/mol; Ea = 37 ± 4 kJ/mol

* * *

# C1=CCC=C1.CSC(=O)CN(C)C
- CN(C)CC(=O)SCC1C=CCC1: reaction energy -82 ± 4 kJ/mol; Ea = 224 ± 9 kJ/mol